Lowest calculated barriers found (electronic energies, gas phase; relative to separate molecules; ±0.9 kcal/mol)

Start: CP(C)/C=C/C#N.Oc1ccccc1
* CP(C)CC(C#N)Oc1ccccc1, barrier 54.9 kcal/mol   reaction energy -10.7 kcal/mol

* * *

Start: N#C/C=C\Br.Oc1ccccc1
* N=C(/C=C\Br)C1C=CC=CC1=O, barrier 32.9 kcal/mol   reaction energy 13.6 kcal/mol
* N#C[C@@H](CBr)[C@@H]1C=CC=CC1=O, barrier 36.4 kcal/mol   reaction energy -6.8 kcal/mol
* OC1=C[C@@H]2C=C[C@H]1C(/C=C\Br)=N2, barrier 47.5 kcal/mol   reaction energy 24.1 kcal/mol
* OC1=CC=C[C@H]2[C@@H]1N=C=C[C@@H]2Br, barrier 54.9 kcal/mol   reaction energy 45.0 kcal/mol
* OC1=C[C@@H]2N=C=C[C@@H](Br)[C@@H]2C=C1, barrier 57.2 kcal/mol   reaction energy 47.0 kcal/mol
* N=C=CC(Br)Oc1ccccc1, barrier 58.2 kcal/mol   reaction energy 7.6 kcal/mol
* N#C/C=C(\Br)C1C=CCC(O)=C1, barrier 59.8 kcal/mol   reaction energy 5.4 kcal/mol
* OC1=CC=C[C@@H]2[C@H](Br)C=C=N[C@H]12, barrier 61.1 kcal/mol   reaction energy 47.4 kcal/mol

* * *

Start: N#C/C=C/B(O)O.Oc1ccccc1
* N#C[C@@H](CB(O)O)[C@@H]1C=CC=CC1=O, barrier 35.1 kcal/mol   reaction energy -3.6 kcal/mol
* OB(O)[C@@H]1C=C=N[C@@H]2C=CC=C(O)[C@@H]21, barrier 62.5 kcal/mol   reaction energy 53.7 kcal/mol
* N=C=CC(B(O)O)c1ccccc1O, barrier 67.1 kcal/mol   reaction energy 3.5 kcal/mol

* * *

Start: C#C/C=C\C#N.Oc1ccccc1
* C#C[C@@H](CC#N)[C@H]1C=CC=CC1=O, barrier 36.2 kcal/mol   reaction energy -3.0 kcal/mol
* N#C[C@@H]1C=C=C[C@@H]2C=C(O)C=C[C@@H]21, barrier 41.7 kcal/mol   reaction energy 19.3 kcal/mol
* N#C[C@@H]1C=C=C[C@H]2C=CC=C[C@]21O, barrier 43.1 kcal/mol   reaction energy 19.8 kcal/mol
* C#C[C@@H]1C=C=N[C@H]2C=C(O)C=C[C@@H]12, barrier 60.4 kcal/mol   reaction energy 51.0 kcal/mol

* * *

Start: N#C/C=C\C1CO1.Oc1ccccc1
* N#C[C@@H](C[C@@H]1CO1)[C@@H]1C=CC=CC1=O, barrier 38.8 kcal/mol   reaction energy -3.2 kcal/mol

* * *

Start: CC#C/C=C/C#N.Oc1ccccc1
* CC1=C=C[C@@H](C#N)[C@@]2(O)C=CC=C[C@@H]12, barrier 42.8 kcal/mol   reaction energy 23.0 kcal/mol
* CC1=C=C[C@@H](C#N)[C@@H]2C=CC(O)=C[C@H]12, barrier 43.7 kcal/mol   reaction energy 20.1 kcal/mol
* C/C=C(\C=C\C#N)Oc1ccccc1, barrier 55.3 kcal/mol   reaction energy -27.2 kcal/mol
* CC=C=CC(C#N)c1ccccc1O, barrier 58.9 kcal/mol   reaction energy -19.1 kcal/mol
* CC#C[C@@H]1C=C=N[C@H]2C=CC=C[C@@]12O, barrier 63.6 kcal/mol   reaction energy 54.5 kcal/mol